Computed reactions and their energies (gas phase, electronic energies; reactants and products apart; machine-learned potential, ±3 kJ/mol)

reactant: C#C[C:1](N)=[C:2]=N.CB1OCC[CH2:3]1
product: C#C[C@:1](N)([CH:2]=N)[C@H:3]1CCOB1C
bonds: broken C3-H4; formed C1-C3, C2-H4
reaction energy: -137 kJ/mol

reactant: C=C([SiH3])[C:1](C)=C=[N:2][CH2:3][CH3:4]
product: C=C([SiH3])[CH:1](C)C#[N:2].[CH2:3]=[CH2:4]
bonds: broken N2-C3, C4-H5; formed C1-H5
reaction energy: 12 kJ/mol

reactant: C=C([SiH3:1])[C:2](C)=[C:3]=NCC
product: C=C1[SiH2:1][C:2]1(C)/[CH:3]=N/CC
bonds: broken Si1-H4; formed Si1-C2, C3-H4
reaction energy: 52 kJ/mol

reactant: CC(=C=NC[CH3:3])[C:2]([SiH3])=[CH2:1]
product: CC1=C=NC[CH2:3][CH2:1][CH:2]1[SiH3]
bonds: broken C3-H4; formed C1-C3, C2-H4
reaction energy: 18 kJ/mol